Calculated barriers (gas phase, electronic energies; relative to separate molecules; closed-shell steps only)

Reactions of CC(F)(S)CF.O=C1SC(Br)=C2CN12

| product | barrier (kcal/mol) |
|---|---|
| C[C@](F)(CF)S[C@@]1(O)SC(Br)=C2CN21 | 29.8 ± 1.0 |
| O[C@]1(C[C@](F)(S)CF)SC(Br)=C2CN21 | 75.8 ± 1.0 |

Reactions of CNOC1CCC=CN1

| product | barrier (kcal/mol) |
|---|---|
| C1=CN=CCC1.C[NH2+][O-] | 33.8 ± 0.6 |
| C=N.OC1CCC=CN1 | 58.0 ± 0.6 |
| C1C[C@H]2NC[C@@H]1CNO2 | 106.3 ± 0.6 |

Reactions of C/C(O)=[O+]\CCl

| product | barrier (kcal/mol) |
|---|---|
| CC#[O+].OCCl | 46.5 ± 0.4 |

Reactions of CN[C@H]1[C@H](C)[C@H](C)[C@@H]1F

| product | barrier (kcal/mol) |
|---|---|
| C/C=C\C.CN/C=C\F | 70.9 ± 0.6 |
| CC[C@H](C)[C@H](F)/C=N/C | 90.7 ± 0.6 |
| C/N=C/[C@H](C)[C@H](C)CF | 92.1 ± 0.6 |

Reactions of C=C(S)OCCCC

| product | barrier (kcal/mol) |
|---|---|
| C=C=S.CCCCO | 39.1 ± 0.6 |
| C=CCC.CC(=O)S | 43.6 ± 0.6 |
| CCCCOC(C)=S | 45.9 ± 0.6 |
| CCCCCC(=O)S | 67.8 ± 0.6 |
| C=C(O)S.C=CCC | 69.0 ± 0.6 |

Reactions of CC#CC.ONC/N=C\F

| product | barrier (kcal/mol) |
|---|---|
| C/C=C(\C)C(F)/N=C/NO | 37.7 ± 0.7 |
| C/C=C(\C)ONC/N=C\F | 53.8 ± 0.7 |

Reactions of CO[C@]1(C#CN)S[C@@H]1F

| product | barrier (kcal/mol) |
|---|---|
| COC(=C=C=N)C(F)S | 34.5 ± 0.6 |
| COC(F)(C#CN)C=S | 35.2 ± 0.6 |
| CO/C(C#CN)=C(\F)S | 42.0 ± 0.6 |
| C=O.NC=C=C1SC1F | 54.5 ± 0.6 |
| N[C@H]1COC2=C1S[C@@H]2F | 59.0 ± 0.7 |

Reactions of CSc1ncco1.N#CSOCN

| product | barrier (kcal/mol) |
|---|---|
| CS[C@]12N=C[C@H](N=C1SOCN)O2 | 29.4 ± 0.9 |
| CSC1=NC(C(=N)SOCN)[C]O1 | 77.3 ± 0.9 |